Computed reactions, easiest found (electronic energies, gas phase; products apart; closed-shell steps only; ±0.8 kcal/mol)

From C/C(Cl)=C\C(C)(C)C(C)(C)C

| product | barrier (kcal/mol) | reaction energy (kcal/mol) |
|---|---|---|
| C=C(C)C.CC(C)=CC(C)Cl | 58.0 | 15.0 |
| C.C=C(Cl)/C=C(/C)C(C)(C)C | 86.4 | 20.0 |